Addition: 15 computed examples (gas phase, no zero-point energy; relative to separate molecules; closed-shell steps only; from a machine-learned potential, ±3 kJ/mol)

(barrier, reaction energy; kJ/mol)
C1=CN2NN12.O=C(Br)C#CO | O=C=C(C(=O)Br)C1CN2NN12 | 42 | -335
C/N=C(/O)S.O=CC(F)CF | C/N=C(/O)S[C@H](O)[C@@H](F)CF | 163 | -64
C=C=C(Cl)SC.[NH2+]=C1S[BH-]2CC21 | C#CC(Cl)(SC)C1(N)[SH+][BH-]2CC21 | 229 | 89
C=C(N)PCF.C=CCON | CC(CON)CC(=N)PCF | 136 | -110
C=CN1OC1F.C[C@H]1C=N[C@H]1Cl | CC1=CN([C@H](C)N2O[C@@H]2F)[C@H]1Cl | 175 | -78
C#CC(N)C=O.OC/C(O)=C\S | N[C@H](C=O)/C=C/[C@@](O)(C=S)CO | 90 | -162
C=C=C(Cl)SC.[NH2+]=C1S[BH-]2CC21 | C=C(/C(Cl)=[S+]\C)[S+]1[BH-]2CC2[C-]1N | 110 | 94
C#CC=S.CC=C=S | C#CC(S)SC#CC | 87 | -35
C/C=C/C(F)Cl.NOC1=CCP1 | C[C@H](C[C@@H](F)Cl)[C@H]1CP=C1ON | 88 | -136
C=CNS.CN(C)CCO | CN(C)CCOCCNS | 273 | -26
BrCN=C1CC1.C#CC(=O)OC | C=C(C(=O)OC)C1(/N=C/Br)CC1 | 123 | -233
C=CC#CP.NCC[SiH3] | C=C/C(=C\P)[SiH2]CCN | 230 | -164
C=NCN(N)S.[SiH3]C1C=CC1 | CN(CN(N)S)[C@H]1C=C[C@@H]1[SiH3] | 187 | -69
C/C=N/CBr.N/C(O)=C/N=O | C[C@H](/N=C\Br)[C@](N)(O)CN=O | 200 | -18
B/C=C(\C)SC.CCNPN | BCC(C)(SC)P(N)NCC | 206 | -68